Ring closure (ring of 4): 10 computed examples (gas phase, electronic energies; closed-shell steps only; from a machine-learned potential)

(barrier, reaction energy; kcal/mol)
C=C1SCS/C1=C/O | OC1CC2=C1SCS2 | 58.3 ± 0.6 | 15.2 ± 0.6
C=C(O)C(CF)=C(C)C | CC1(C)CC(O)=C1CF | 41.2 ± 0.6 | 2.8 ± 0.6
C=C(/C(C)=C\C)N(C)C | CC1=C(N(C)C)CC1C | 44.9 ± 0.6 | 4.8 ± 0.6
C/C=N/C=C(\C)Cl | C[C@@H]1N=C[C@@]1(C)Cl | 41.2 ± 0.5 | 9.1 ± 0.5
O=NC1=C(Cl)OCO1 | ClC12OCOC1=NO2 | 37.0 ± 0.6 | 15.8 ± 0.6
CBC(=N)/C=C/Cl | CBC1=CC(Cl)N1 | 37.7 ± 0.5 | 12.6 ± 0.5
CC/N=N/C(=S)OC | CCN1N=C(OC)S1 | 31.2 ± 2.1 | 11.5 ± 0.6
C=C(/C=C\C)C(N)O | C[C@@H]1C=C([C@@H](N)O)C1 | 48.0 ± 0.6 | 6.8 ± 0.6
CO/C(C)=C(/N=C=O)OC#N | COC1(C)C(=O)N=C1OC#N | 39.8 ± 0.8 | 14.4 ± 0.8
C=N/C(C(=S)S)=C(\C)N | CC1(N)CN=C1C(=S)S | 38.0 ± 0.7 | 8.9 ± 0.6